Lowest calculated barriers found (electronic energies, gas phase; products apart)

product, barrier, reaction energy (kcal/mol)

**C/C=C(\CC)N(O)S**
C/C=C(\CC)N=S.O	38.5 ± 0.6	-16.6 ± 2.1  (loss of water)
C.C=CC(=C)N(O)S	83.0 ± 2.1	20.4 ± 0.6  (loss of methane)